Loss of methylamine, calculated reaction energy and barrier (electronic energies, gas phase; products apart; closed-shell steps only; machine-learned potential)

reaction energy, barrier in kcal/mol
- C[C@H](N)CC#C[C@H](O)CN → CC(N)CC#CC=O.CN: 19.4 ± 0.7, 101.3 ± 0.7
- CNC(C)N(C)[SiH2]C → C=CN(C)[SiH2]C.CN: 16.0 ± 0.6, 70.6 ± 0.6
- CNC(O)C(N)=C(C)C → C=C(C)/C(N)=C/O.CN: 16.2 ± 0.6, 74.6 ± 0.6
- CN[C@H](O)/C(C)=C(/C)[C@H](O)F → C/C(C=O)=C(\C)C(O)F.CN: 13.1 ± 0.8, 32.0 ± 0.8
- CNC(CN)CSC → C/N=C/CSC.CN: 17.3 ± 0.6, 77.4 ± 2.1
- CC(CN)SCN → CC(=S)CN.CN: 20.9 ± 0.5, 59.6 ± 0.5